Isomers by computed energy, kcal/mol (electronic energies, gas phase; best shapes found; ±0.6 kcal/mol)

CC=C=CNSC(C)=S  0.0
CC#CC(NS)C(C)=S  8.3
CC#C[C@H]1NS[C@]1(C)S  10.1
C=C(S)SNC=C=CC  11.0

C[SiH2]C(N)=C=O  0.0
C/[SiH]=C(\N)C=O  10.1
C[SiH]1C(N)=C1O  15.3
C[SiH2]C1=C(O)N1  48.7

C#C[C@H](C)[C@H](CN)OC  0.0
C=C1[C@H](C)[C@]1(CN)OC  3.2
C#CC(C)[C-](C[NH3+])OC  66.9

C[C@]1(O)C[C@H](S)CN1  0.0
CC(=O)CC(S)CN  3.3
C=C(O)CC(S)CN  14.5